Loss of hydrogen cyanide, calculated reaction energy and barrier (gas phase, no zero-point energy; products apart; closed-shell steps only)

(reaction energy, barrier; kcal/mol)
C=NC1CN=NC=C1Cl | C#N.ClC1=CCN=NC1 | +1.8 ± 0.6 | 43.3 ± 0.6
CP(C=N)CC=O | C#N.CP1CC1O | +20.5 ± 0.5 | 43.5 ± 0.5
C=NC/C=N/C(C)=S | C#N.C=CNC(C)=S | -6.2 ± 0.6 | 45.1 ± 0.6
C=NC(=C=C(C)Cl)COC | C#N.COCC#CC(C)Cl | +5.2 ± 0.7 | 48.1 ± 0.7
CP(C=N)CC=O | C#N.CPCC=O | +9.2 ± 0.5 | 62.7 ± 0.5
CNC(C)CC=N | C#N.CNC(C)C | +9.4 ± 0.5 | 105.9 ± 2.1
CC/C(C)=C(\F)C=N | C#N.CC/C(C)=C\F | +12.7 ± 0.6 | 107.3 ± 0.6
N#C/C=C\B(O)O | C#CB(O)O.C#N | +39.4 ± 0.5 | 114.7 ± 0.6